Substituent effects on [R]C1=CC(=O)C=CC1=O with bromide, computed (electronic energies, gas phase; relative to the pair in contact; closed-shell steps only; lowest routes found; machine-learned potential)

R = carboxymethyl: O=C1C=CC(=O)C(CC(=O)O)=C1.[Br-] → O=C=C/C=C([O-])\C=C(/Br)CC(=O)O

| R | barrier (kcal/mol) | reaction energy (kcal/mol) |
|---|---|---|
| ethynyl | 74.1 ± 2.2 | 59.0 ± 0.8 |
| vinyl | 75.4 ± 1.0 | 60.2 ± 0.9 |
| 4-methylphenyl | 78.9 ± 2.5 | 63.8 ± 1.3 |
| hydroxymethyl | 83.4 ± 1.1 | 69.0 ± 0.8 |
| carboxymethyl | 85.0 ± 2.3 | 68.4 ± 1.0 |